Lowest calculated barriers found (gas phase, electronic energies; products apart; machine-learned potential)

reaction, reaction energy, barrier (eV)
C=C1OC(N)(CN)O1 -> C=C=O.NCC(N)=O | -0.41 ± 0.02 | 0.82 ± 0.02
CC1(C(Cl)=C=O)CCC1 -> C[C@]12CC[C@H]1[C@]2(Cl)C=O | -0.03 ± 0.03 | 2.29 ± 0.03
CC1(C(Cl)=C=O)CCC1 -> CC1=C(Cl)C(=O)CCC1 | -1.72 ± 0.03 | 2.42 ± 0.03
CC1(C(Cl)=C=O)CCC1 -> CC1=CCC1.OC#CCl | 2.68 ± 0.03 | 3.27 ± 0.03
CC1(C(Cl)=C=O)CCC1 -> C=C1CCC1.OC#CCl | 2.71 ± 0.03 | 3.29 ± 0.03
CC1(C(Cl)=C=O)CCC1 -> C=CC(C)(C)C(Cl)=C=O | -0.10 ± 0.03 | 3.51 ± 0.09
CC1(C(Cl)=C=O)CCC1 -> C[C@@]12C[C@@H](C1)C(O)=C2Cl | 0.10 ± 0.03 | 3.59 ± 0.03
CC1(C(Cl)=C=O)CCC1 -> CC1=CCC1.O=C=CCl | 1.30 ± 0.03 | 3.83 ± 0.03